Computed reactions and their energies (electronic energies, gas phase; products apart, ions in contact; from a machine-learned potential)

Reactions of COC(=O)CC(N)(O)S
* COC(=O)CC(N)=O.S, ΔE = -0.18 ± 0.03 eV
* COC(=O)CC([NH3+])(O)[S-], ΔE = 0.55 ± 0.03 eV
* COC(=O)CC(N)=S.O, ΔE = -0.02 ± 0.03 eV
* C=C(O)OC.NC(=O)S, ΔE = 1.01 ± 0.03 eV
* COC(=O)CC(=O)S.N, ΔE = 0.27 ± 0.03 eV
* C=C(O)OC.NC(O)=S, ΔE = 1.05 ± 0.03 eV
* CO[C@@]1(O)C[C@](N)(O)S1, ΔE = 0.96 ± 0.03 eV
* CO[C@@]1(O)C[C@@](N)(O)S1, ΔE = 0.99 ± 0.03 eV
* COC(=O)CC(=N)S.O, ΔE = 0.53 ± 0.03 eV
* COC(=O)/C=C(\N)S.O, ΔE = 0.34 ± 0.03 eV
* CO.NC1(S)CC(=O)O1, ΔE = 1.24 ± 0.03 eV


Reactions of CC(C)CC(N)(O)CN
* CC(C)CC(=O)CN.N, ΔE = 0.33 ± 0.03 eV
* CC(C)CC(=N)CN.O, ΔE = 0.55 ± 0.03 eV
* CC(C)C/C(N)=C/N.O, ΔE = 0.53 ± 0.03 eV
* CC(C)CC(N)=O.CN, ΔE = 0.01 ± 0.03 eV
* CC(C)C/C(O)=C\N.N, ΔE = 0.87 ± 0.03 eV
* CC(C)C.N=C(O)CN, ΔE = 0.39 ± 0.03 eV


Reactions of NC(O)(CO)c1ccc(Cl)cc1
* N.O=C(CO)c1ccc(Cl)cc1, ΔE = 0.29 ± 0.04 eV
* N=C(CO)c1ccc(Cl)cc1.O, ΔE = 0.51 ± 0.04 eV
* Clc1ccccc1.NC(=O)CO, ΔE = 0.01 ± 0.04 eV
* N[C@@]1(O)CO[C@H]2C=C(Cl)C=C[C@@H]21, ΔE = 1.44 ± 0.04 eV
* C=O.NC(O)c1ccc(Cl)cc1, ΔE = 1.09 ± 0.04 eV


Reactions of CC(N)(O)C1CC1
* CC(=O)C1CC1.N, ΔE = 0.20 ± 0.02 eV
* CC(=N)C1CC1.O, ΔE = 0.46 ± 0.02 eV
* C=C(N)C1CC1.O, ΔE = 0.69 ± 0.02 eV
* [CH2-]C([NH3+])(O)C1CC1, ΔE = 2.97 ± 0.02 eV
* C.NC(=O)C1CC1, ΔE = -0.28 ± 0.02 eV


Reactions of CN(C)CC(N)(O)F
* CN(C)CC(N)=O.F, ΔE = -0.05 ± 0.02 eV
* CN(C)CC(=N)O.F, ΔE = 0.48 ± 0.02 eV
* CN(C)CC(=O)F.N, ΔE = 0.38 ± 0.02 eV
* CN(C)CC(=N)F.O, ΔE = 0.78 ± 0.02 eV
* CN(C)/C=C(\N)F.O, ΔE = 1.14 ± 0.02 eV
* CN(C)C.NC(=O)F, ΔE = 0.09 ± 0.02 eV


Reactions of C#CCC(N)(O)[N+](=O)[O-]
* C#CCC(N)=O.O=NO, ΔE = -0.19 ± 0.03 eV
* C#CCC(=N)O.O=NO, ΔE = 0.32 ± 0.03 eV


Reactions of CC(N)(O)S
* CC(N)=O.S, ΔE = -0.23 ± 0.02 eV
* CC([NH3+])(O)[S-], ΔE = 0.72 ± 0.02 eV
* CC(N)=S.O, ΔE = -0.04 ± 0.02 eV
* CC(=N)O.S, ΔE = 0.23 ± 0.02 eV
* CC(=O)S.N, ΔE = 0.06 ± 0.02 eV
* CC(=N)S.O, ΔE = 0.40 ± 0.02 eV


Reactions of NC(O)(Br)C[SiH3]
* Br.NC(=O)C[SiH3], ΔE = -0.14 ± 0.02 eV
* [Br-].[NH2+]=C(O)C[SiH3], ΔE = -0.01 ± 0.02 eV
* Br.N=C(O)C[SiH3], ΔE = 0.35 ± 0.02 eV